Computed barriers for different R in [R]CS with isoprene (addition) (electronic energies, gas phase; relative to separate molecules; closed-shell steps only; lowest routes found; from a machine-learned potential, ±0.03 eV)

R = cyclopropyl: C=CC(=C)C.SCC1CC1 → C=CC(C)CSCC1CC1

| R | barrier (eV) | reaction energy (eV) |
|---|---|---|
| H | 2.22 | -0.76 |
| oxiranyl | 2.35 | -0.75 |
| difluoromethyl | 2.50 | -0.71 |
| cyclopropyl | 2.43 | -0.75 |
| trifluoromethyl | 2.40 | -0.74 |
| 2-furyl | 2.19 | -0.80 |